Easiest reactions found, calculated (electronic energies, gas phase; reactants and products apart; closed-shell steps only; machine-learned potential)

Start: C=CBr.CBC
* CB(C)CCBr, barrier 4.8 ± 0.4 kcal/mol, ΔE -37.1 ± 0.4 kcal/mol  (addition)
* CB(C)C(C)Br, barrier 5.5 ± 0.4 kcal/mol, ΔE -40.0 ± 0.4 kcal/mol  (addition)
* CBC(Br)CC, barrier 22.1 ± 0.4 kcal/mol, ΔE -25.5 ± 0.4 kcal/mol
* CBCC(C)Br, barrier 23.8 ± 0.4 kcal/mol, ΔE -27.9 ± 0.4 kcal/mol
* C=C(Br)B(C)C.[H][H], barrier 24.9 ± 0.4 kcal/mol, ΔE -3.2 ± 0.4 kcal/mol
* CB(C)/C=C\Br.[H][H], barrier 25.4 ± 0.4 kcal/mol, ΔE -0.5 ± 0.4 kcal/mol
* C=C.CB(C)Br, barrier 38.2 ± 0.5 kcal/mol, ΔE -35.5 ± 0.5 kcal/mol

---

Start: CC(CN)Cc1ccccc1
* C=C(C)Cc1ccccc1.N, barrier 75.3 ± 0.8 kcal/mol, ΔE 12.6 ± 0.8 kcal/mol  (loss of ammonia)

---

Start: NCCCC1CO1
* NCCCCC=O, barrier 62.9 ± 2.1 kcal/mol, ΔE -21.1 ± 0.5 kcal/mol
* CC(=O)CCCN, barrier 63.2 ± 2.1 kcal/mol, ΔE -29.4 ± 0.5 kcal/mol
* NCC/C=C/CO, barrier 63.9 ± 0.5 kcal/mol, ΔE -9.0 ± 0.5 kcal/mol
* NCC/C=C\CO, barrier 64.6 ± 0.5 kcal/mol, ΔE -7.8 ± 0.5 kcal/mol
* C=CCC1CO1.N, barrier 75.3 ± 0.5 kcal/mol, ΔE 15.7 ± 0.5 kcal/mol  (loss of ammonia)

---

Start: C=C(C)C(CN)CC(=O)OC
* C=N.COC(=O)CC=C(C)C, barrier 52.1 ± 0.8 kcal/mol, ΔE 22.1 ± 0.8 kcal/mol
* C=C(OC)OC/C(C)=C/CN, barrier 60.5 ± 0.8 kcal/mol, ΔE 38.3 ± 0.8 kcal/mol  ([3,3] sigmatropic shift)
* C=CC.COC(=O)/C=C/CN, barrier 75.0 ± 2.1 kcal/mol, ΔE 24.4 ± 0.8 kcal/mol  (loss of propene)
* COC(=O)C[C@H]1CNC[C@H]1C, barrier 100.5 ± 0.8 kcal/mol, ΔE -7.7 ± 0.8 kcal/mol

---

Start: BCC(=O)CF.C=CNCO
* BCC(O)(CF)C/C=N/CO, barrier 17.3 ± 0.8 kcal/mol, ΔE -13.2 ± 0.8 kcal/mol  (addition)
* B/C=C(\CF)OCCNCO, barrier 53.0 ± 0.8 kcal/mol, ΔE -6.7 ± 0.8 kcal/mol  (addition)
* BCC(CF)OC/C=N\CO, barrier 62.9 ± 0.8 kcal/mol, ΔE 3.0 ± 0.8 kcal/mol  (addition)

---

Start: C=COC(=S)Cl.CC(S)N(C)P
* C[C@H](OC(=S)Cl)PN(C)[C@H](C)S, barrier 33.6 ± 0.8 kcal/mol, ΔE -26.5 ± 0.8 kcal/mol  (addition)
* C=COC=S.CC(S)N(C)PCl, barrier 36.7 ± 0.9 kcal/mol, ΔE -25.9 ± 0.8 kcal/mol
* C[C@H](OC(=S)Cl)S[C@@H](C)N(C)P, barrier 49.1 ± 0.9 kcal/mol, ΔE -23.8 ± 0.8 kcal/mol  (addition)